Calculated reactions, lowest barriers found (electronic energies, gas phase; reactants and products apart; closed-shell steps only; from a machine-learned potential)

CC(=O)CC(=N)/C=N\C=O

| product | barrier (kcal/mol) | reaction energy (kcal/mol) |
|---|---|---|
| CC1=CC(=N)C(/N=C\O)O1 | 28.2 ± 0.7 | -10.9 ± 0.7 |
| CC(=O)CC1=NC(O)N=C1 | 43.2 ± 0.7 | -9.5 ± 0.7 |

C=C[C@](C)(N)[C@@H](O)CC

| product | barrier (kcal/mol) | reaction energy (kcal/mol) |
|---|---|---|
| C/C=C(/C)N.CCC=O | 47.0 ± 0.6 | 10.0 ± 0.6 |
| C=C[C@]([CH2-])([NH3+])[C@@H](O)CC | 73.5 ± 0.6 | 69.1 ± 0.6 |
| C=CC(C)(N)/C=C\C.O | 75.0 ± 0.6 | 19.1 ± 0.6 |
| CC[C@H](O)[C@]1(N)C[C@H]1C | 88.1 ± 2.1 | 6.0 ± 0.6 |
| C[C@]1(N)CCCC[C@@H]1O | 103.8 ± 0.7 | -19.5 ± 0.6 |

C=COC(F)=C=C=O

| product | barrier (kcal/mol) | reaction energy (kcal/mol) |
|---|---|---|
| O=CCC(=O)C#CF | 42.3 ± 0.6 | 14.3 ± 0.6 |
| C#C.O=C=CC(=O)F | 45.1 ± 0.6 | 0.0 ± 0.6 |
| O=c1ccoc(F)c1 | 68.5 ± 0.6 | -42.6 ± 0.6 |
| C=CF.O=C=C=C=O | 68.9 ± 0.6 | -9.2 ± 0.6 |
| C=C=O.O=CC#CF | 73.5 ± 0.6 | 39.5 ± 0.6 |
| C=COC#CC(=O)F | 80.7 ± 0.6 | 7.3 ± 0.6 |

C=C1CSNS1.CON(C)O

| product | barrier (kcal/mol) | reaction energy (kcal/mol) |
|---|---|---|
| CON(C)OC1(C)CSNS1 | 43.8 ± 0.8 | -9.9 ± 0.8 |

COCC(O)C(N)=S

| product | barrier (kcal/mol) | reaction energy (kcal/mol) |
|---|---|---|
| COCC(O)C(=N)S | 46.0 ± 0.6 | 14.2 ± 0.6 |
| COC[C@H]1O[C@]1(N)S | 48.8 ± 0.6 | 33.7 ± 0.6 |
| N[C@]1(S)COC[C@H]1O | 76.3 ± 0.6 | 4.3 ± 0.6 |
| COCCO.N=C=S | 94.9 ± 0.6 | 22.1 ± 0.6 |
| COC.NC(=S)C=O | 103.7 ± 0.6 | 20.0 ± 0.6 |

C=NCC(=C)/N=C(\Cl)OC

| product | barrier (kcal/mol) | reaction energy (kcal/mol) |
|---|---|---|
| C#N.C=C(C)/N=C(\Cl)OC | 46.0 ± 0.7 | -0.9 ± 0.7 |
| C=C=NC(Cl)(CN=C)OC | 56.1 ± 0.7 | 16.5 ± 0.7 |
| C=C1C=NCC(Cl)(OC)N1 | 73.3 ± 0.7 | -19.1 ± 0.7 |
| C#C/N=C(\Cl)OC.C=NC | 73.5 ± 0.7 | 41.3 ± 0.7 |

CC[C@H]1O[C@@]1(C)[C@@H](C)[C@H](C)S

| product | barrier (kcal/mol) | reaction energy (kcal/mol) |
|---|---|---|
| CCC(=O)[C@@H](C)[C@@H](C)[C@H](C)S | 63.0 ± 2.1 | -21.2 ± 0.8 |
| CC=S.CC[C@H]1O[C@@]1(C)CC | 80.7 ± 0.8 | 22.1 ± 0.8 |

CC1=C[C@H](Cl)[C@@H](N)[C@H]1C

| product | barrier (kcal/mol) | reaction energy (kcal/mol) |
|---|---|---|
| CC1=C(C)C(N)C=C1.Cl | 40.0 ± 0.6 | 16.9 ± 0.6 |
| CC1=CC(Cl)=CC1C.N | 66.4 ± 0.6 | 13.3 ± 0.6 |
| C.CC1=CC(N)C(Cl)=C1 | 81.3 ± 0.6 | 20.3 ± 0.6 |

C=C(NN)C(C)C#N

| product | barrier (kcal/mol) | reaction energy (kcal/mol) |
|---|---|---|
| C/C(=N/N)C(C)C#N | 56.5 ± 0.6 | -10.5 ± 0.6 |
| C=C=NN.CC=C=N | 71.6 ± 0.6 | 53.9 ± 0.6 |
| C=C([N-]N)C(C)C#[NH+] | 76.4 ± 2.1 | 61.2 ± 2.1 |
| C#CNN.CC=C=N | 87.9 ± 0.6 | 70.4 ± 0.6 |

CO[C@H](C)[C@H](C)CCS

| product | barrier (kcal/mol) | reaction energy (kcal/mol) |
|---|---|---|
| C=CC(C)CCS.CO | 67.6 ± 0.6 | 17.9 ± 0.6 |
| C/C=C(/C)CCS.CO | 71.8 ± 0.6 | 14.5 ± 0.6 |
| C=C[C@@H](C)[C@@H](C)OC.S | 74.0 ± 0.6 | 20.1 ± 0.6 |
| C=C(C)C(C)OC.CS | 87.4 ± 2.1 | 20.7 ± 0.6 |
| CC[C@H](CCS)[C@@H](C)O | 110.2 ± 2.1 | -9.4 ± 0.6 |

CCC(O)(C=S)ONC

| product | barrier (kcal/mol) | reaction energy (kcal/mol) |
|---|---|---|
| CCC(=O)C=S.CNO | 52.0 ± 0.6 | 14.2 ± 0.6 |
| C=N.CCC(O)(O)C=S | 59.3 ± 0.6 | -17.1 ± 0.6 |

CC(C)=C1OCCC1(C)C

| product | barrier (kcal/mol) | reaction energy (kcal/mol) |
|---|---|---|
| C.C=C=C1OCCC1(C)C | 107.8 ± 2.0 | 35.8 ± 0.4 |